Addition: 9 computed examples (electronic energies, gas phase; relative to separate molecules; closed-shell steps only)

reaction energy in kcal/mol
C1=CNPC1.N=COCC=O | O=CCOCNC1C=NPC1 | -5.3 ± 0.8
CN(N)C(=O)O.CN=C=CN | CN=C=CNC(O)(O)N(C)N | 6.3 ± 0.8
C/C(=C/N)CP.Clc1ncno1 | C[C@@](C=N)(CP)N1C=NO[C@@H]1Cl | -0.2 ± 0.9
C=NC(=O)N=O.CC(Cl)COO | C=N[C@@](O)(N=O)OOC[C@@H](C)Cl | -18.1 ± 2.2
CC1=C(C#N)N1.F[C@@H]1[C@@H]2NN12 | CC1[C-](C#N)[NH+]1C12NN1C2F | -17.9 ± 0.8
O=C=NC1=CC1.SNN1[C@@H]2C[C@@H]21 | O=C(N=C1CC1)N(S)N1[C@@H]2C[C@@H]21 | -32.5 ± 0.8
N#CC/C=N\O.NC1=NC1Cl | N#CC[C@@H](N=O)[C@@]1(N)N[C@H]1Cl | -5.6 ± 0.8
CCC(F)C=O.c1cso[nH][nH]1 | CC/C(F)=C/OC1CNNOS1 | -10.6 ± 0.8
C1=C[C@@H]2N[C@@H]2S1.C=C(F)C=O | O=C=C(F)C[C@H]1C[C@@H]2N[C@@H]2S1 | -7.9 ± 0.8